Easiest reactions found, calculated (gas phase, electronic energies; relative to separate molecules; products apart, ions in contact; closed-shell steps only)

# CC1=NCC(C(C)C)CC1
  C=NC(C)C/C=C/C(C)C   activation energy 380 ± 3 kJ/mol, ΔE = +104 ± 3 kJ/mol
  C=CC(C/N=C/C)C(C)C   activation energy 403 ± 9 kJ/mol, ΔE = +100 ± 3 kJ/mol
  C.CC(C)C1CC=C=NC1   activation energy 443 ± 3 kJ/mol, ΔE = +258 ± 3 kJ/mol
  C=C=NCC(CC)C(C)C   activation energy 453 ± 3 kJ/mol, ΔE = +130 ± 3 kJ/mol
  C=N/C(C)=C\CCC(C)C   activation energy 453 ± 3 kJ/mol, ΔE = +100 ± 3 kJ/mol

# CC(=N)[C@@](O)(Cl)[C@H]1C=C1C
  CC(=N)C(=O)C1C=C1C.Cl   activation energy 149 ± 3 kJ/mol, ΔE = +32 ± 3 kJ/mol
  CC1=CC1N/C(C)=C(\O)Cl   activation energy 193 ± 3 kJ/mol, ΔE = +50 ± 3 kJ/mol
  C/C(NC1(C)C=C1)=C(\O)Cl   activation energy 209 ± 3 kJ/mol, ΔE = +68 ± 3 kJ/mol

# CC(C)C(F)=S.O=C1C2NP12
  CC(C)=C(F)S[C@@]1(O)[C@H]2NP21   activation energy 99 ± 3 kJ/mol, ΔE = -46 ± 3 kJ/mol
  CC(C)C(F)(S)OC1=C2NP21   activation energy 177 ± 3 kJ/mol, ΔE = +105 ± 3 kJ/mol

# NCC#COCl.NCNSCCl
  NC/[NH+]=C(/CN)C(=O)Cl.[S-]CCl   activation energy -10 ± 9 kJ/mol, ΔE = -329 ± 4 kJ/mol